Lowest calculated barriers found (gas phase, no zero-point energy; products apart; machine-learned potential)

COC(=O)CC(=O)CC=[N+]=[N-]

| product | barrier (kcal/mol) | reaction energy (kcal/mol) | kind |
|---|---|---|---|
| CO[C@]12CC(=O)C[C@H]1O2.N#N | 33.2 ± 0.8 | -27.9 ± 0.8 | loss of nitrogen |
| COC(=O)CC(=O)/C=C/N=N | 55.2 ± 0.8 | 4.2 ± 0.8 | [1,4] hydrogen shift |
| C=C/N=N\C(=O)CC(=O)OC | 55.6 ± 2.1 | 10.8 ± 0.8 | [1,4] shift of a group |
| COC(=O)CC(=O)/C=C\N=N | 56.6 ± 0.8 | 8.1 ± 0.8 | [1,4] hydrogen shift |

* * *

CCC(=O)CS(C)=O

| product | barrier (kcal/mol) | reaction energy (kcal/mol) | kind |
|---|---|---|---|
| C=C(O)CC.C=S=O | 42.9 ± 0.6 | 27.3 ± 0.6 |  |
| CC/C([O-])=C/[S+](C)O | 45.6 ± 0.6 | 13.5 ± 0.6 | [1,3] hydrogen shift |
| CC/C([O-])=C\[S+](C)O | 45.9 ± 0.6 | 21.1 ± 0.6 | [1,3] hydrogen shift |
| [CH2-][S+](O)CC(=O)CC | 52.5 ± 0.6 | 30.0 ± 0.6 | [1,3] hydrogen shift |
| [CH2-][S+]1CC(O)(CC)O1 | 56.9 ± 0.6 | 30.8 ± 0.6 |  |
| CC=C=O.[CH2-][S+](C)O | 64.0 ± 0.6 | 57.6 ± 0.6 |  |

* * *

[N-]=[N+]=NC(=O)CC(=O)CC(N)=O

| product | barrier (kcal/mol) | reaction energy (kcal/mol) | kind |
|---|---|---|---|
| NC(=O)CC(=O)Cc1nnno1 | 19.7 ± 0.8 | 13.8 ± 0.8 | ring closure (ring of 5) |
| N#N.NC(=O)CC(=O)CN=C=O | 27.8 ± 0.8 | -53.8 ± 0.8 | loss of nitrogen |
| [N-]=[N+]=NC1(O)CC(=O)C=C(N)O1 | 38.5 ± 0.9 | 16.4 ± 0.8 |  |
| [N-]=[N+]=NC(=O)CC(=O)CC(=N)O | 48.2 ± 0.8 | 13.6 ± 0.8 | [1,3] hydrogen shift |
| NC(=O)CC(=O)C=C=O.[N-]=[N+]=N | 56.7 ± 0.8 | 27.5 ± 0.8 |  |
| NC(=O)CC(=O)C/N=N\N=C=O | 74.9 ± 1.0 | 18.9 ± 0.8 | [1,4] shift of a group |